Loss of methanol: 12 computed examples (electronic energies, gas phase; products apart; closed-shell steps only; machine-learned potential)

(reaction energy; kcal/mol)
CCCCN(C)CO → C=NCCCC.CO: 19.8 ± 0.6
CCC/C(=C/N)COC → C=C(C=N)CCC.CO: 11.1 ± 0.7
C=CC(C)C1(OC)CN(C)C1 → C=CC(C)C1=CN(C)C1.CO: 21.7 ± 0.8
CO[C@@H]1CO[C@@H](S)C1=S → CO.S=C1C=COC1S: 2.8 ± 0.6
COC(O)C1(C)CC1 → CC1(C=O)CC1.CO: 10.5 ± 0.3
CON(C)C(C)(C)C → C=NC(C)(C)C.CO: -16.2 ± 0.6
C=C(O)C(C)(C)C(O)(S)OC → C=C(O)C(C)(C)C(=O)S.CO: 3.5 ± 0.8
C=CB(C)/C(=C\C)OC → C=CB(C)C#CC.CO: 18.3 ± 0.6
C=C(C)CSCO → C=C(C)C=S.CO: 20.6 ± 0.5
COCC/C=C\O → C=C/C=C\O.CO: 12.3 ± 0.3
CC(OO)(C(N)=O)N(Cl)Br → CO.NC(=O)C(=O)N(Cl)Br: -41.1 ± 0.7
C=C[C@@H](OC)[C@@H](F)CC → C=C=CC(F)CC.CO: 27.4 ± 0.6